Calculated relative energies of isomers, kJ/mol (electronic energies, gas phase; best shapes found)

isomer,energy
CC1=CC(C)(C)C(O)C1,0
C[C@@H]1C[C@@H](O)[C@@]2(C)C[C@@H]12,33 ± 2
CC(C)=CC(C)(C)C=O,36 ± 2
CC(C)=CC(C)CC=O,40 ± 2
C/C(=C/C(C)C)CC=O,42 ± 2
C[C@@H]1C[C@@]2(O)[C@@H]1C2(C)C,140 ± 2

---

isomer,energy
NC[C@@H](O)N1SCC[C@@H]1S,0
NC[C@@H]1SCC[C@H](S)N1O,88 ± 3
NCC1SCCC([S-])[NH+]1O,132 ± 3
NCC(N=O)SCCCS,179 ± 3

---

isomer,energy
C[C@@H]1COC(C)(C)[C@H]1S,0
CC(C)[C@@H](S)[C@H](C)C=O,21 ± 3
CCCOC(C)(C)C=S,82 ± 3

---

isomer,energy
CC/N=C(\C#N)ON,0
CC/N=C1/ONC1=N,53 ± 2
C=NC(=C=NC)ON,185 ± 2

---

isomer,energy
CC1=CNC(=S)C(C)O1,0
CC1=NCC(=S)C(C)O1,28 ± 3
C=C1CNC(=S)C(C)O1,36 ± 3
C[C@@H]1C=NC(=S)[C@H](C)O1,70 ± 3
C=C1CN=C(S)C(C)O1,76 ± 3
C[C@@H]1O[C@@]2(C)CN2C1=S,119 ± 3
[CH2-][N+]1=C(C)OC(C)C1=S,210 ± 9

---

isomer,energy
CC1=C(CC=O)CCCO1,0
CC12OCC=C1CCCO2,3 ± 2
C=CCC(CC=O)C(C)=O,7 ± 2
C/C=C(\CC=O)CCC=O,35 ± 2
C[C@@]12OCCC=C1C[C@@H]2O,84 ± 2
C=C1OCCC[C@@]12C[C@H]2O,92 ± 2

---

isomer,energy
CCNC(C)=S,0
CC(=S)CCN,62 ± 2
CC1(S)CCN1,103 ± 2

---

isomer,energy
C1O[Si]12CO2,0
O=CC[O+]=[SiH-],23 ± 2
OC1C[O+]=[Si-]1,24 ± 2
O=C[SiH]1CO1,33 ± 2
O=C[SiH2]C=O,75 ± 2

---

isomer,energy
C[C@@H]1O[C@]2(C)CC[C@H]1[C@@H]2C,0
C=C1O[C@@H](C)[C@@H](CC)[C@@H]1C,42 ± 2
C=C1CC[C@H]([C@H](C)O)[C@@H]1C,44 ± 2
C=C1CC[C@@H](CC)[C@H](C)O1,49 ± 2
C=CO[C@]1(C)CCC[C@@H]1C,70 ± 2

---

isomer,energy
C=C1C(F)=C=CCC1(C)N,0
C=C(C(C)=N)C(C)C#CF,16 ± 3
C#CC(C)(N)CC=C=CF,60 ± 3
C=C1[C@@H](C#CF)C[C@@]1(C)N,67 ± 3